Lowest calculated barriers found (electronic energies, gas phase; reactants and products apart; closed-shell steps only)

Reactant: CC(=O)/C(S)=C(\C)C1(C)CO1
Product: C[C@]1([C@]2(C)CO2)C(=S)[C@@]1(C)O
Reaction energy: +27.3 ± 0.8 kcal/mol
Barrier: 38.2 ± 0.8 kcal/mol

Reactant: CC(=O)/C(S)=C(\C)C1(C)CO1
Product: C[C@]1([C@@]2(C)CO2)C(=S)[C@@]1(C)O
Reaction energy: +28.2 ± 0.8 kcal/mol
Barrier: 40.1 ± 0.8 kcal/mol

Reactant: CC(=O)/C(S)=C(\C)C1(C)CO1
Product: C=C(CO)/C(C)=C(\S)C(C)=O
Reaction energy: -6.2 ± 0.8 kcal/mol
Barrier: 61.7 ± 0.8 kcal/mol

Reactant: CC(=O)/C(S)=C(\C)C1(C)CO1
Product: C=C(O)C(=S)[C@H](C)[C@]1(C)CO1
Reaction energy: +5.2 ± 0.8 kcal/mol
Barrier: 66.1 ± 0.8 kcal/mol

Reactant: CC(=O)/C(S)=C(\C)C1(C)CO1
Product: C.CC(=O)C(=S)/C(C)=C1\CO1
Reaction energy: +22.1 ± 0.8 kcal/mol
Barrier: 72.0 ± 0.8 kcal/mol

Reactant: CP1C=CON1.NC(=S)OC=S
Product: CP1NOCC1SC(=N)OC=S
Reaction energy: -6.3 ± 0.8 kcal/mol
Barrier: 42.4 ± 0.9 kcal/mol

Reactant: C=C1CC(C)CC(=O)C1=O
Product: C=C1CC(C)C=C(O)C1=O
Reaction energy: -5.0 ± 0.4 kcal/mol
Barrier: 68.7 ± 0.4 kcal/mol

Reactant: C=C1CC(C)CC(=O)C1=O
Product: C=C(C)CC(=C)C(=O)C=O
Reaction energy: +21.5 ± 0.4 kcal/mol
Barrier: 70.4 ± 0.4 kcal/mol

Reactant: C=C1CC(C)CC(=O)C1=O
Product: C=C1C[C@H](C)[C@@H](C=O)C1=O
Reaction energy: -1.0 ± 0.4 kcal/mol
Barrier: 76.5 ± 0.4 kcal/mol

Reactant: C=C1CC(C)CC(=O)C1=O
Product: O=C1CC2CCC(=C1O)C2
Reaction energy: +18.5 ± 0.4 kcal/mol
Barrier: 88.1 ± 0.4 kcal/mol